Computed reactions and barriers (electronic energies, gas phase; products apart; closed-shell steps only; from a machine-learned potential, ±0.6 kcal/mol)

reactant: C1[C@:2]2(N=[O:1])N[C@:3]12[OH:4]
product: C1/[C:2](=N\[OH:1])N[C:3]1=[O:4]
bonds: broken C2–C3, O4–H5; formed O1–H5
reaction energy: -78.3 kcal/mol
barrier: 11.1 kcal/mol

reactant: O=N[C@@:1]12N[C@:3]1(O)[CH2:2]2
product: [O-]N=[C:1]=[NH+][C:3](O)=[CH2:2]
bonds: broken C1–C2, C1–C3
reaction energy: -38.4 kcal/mol
barrier: 19.3 kcal/mol

reactant: O=N[C@@:1]12N[C@:3]1(O)[CH2:2]2
product: O=N[C:1](N[C:3]O)=[CH2:2]
bonds: broken C1–C3, C2–C3
reaction energy: -21.1 kcal/mol
barrier: 24.2 kcal/mol

reactant: CP(C)[CH2:1][Si:2](C)(C)[Cl:3]
product: CP(C)[CH:1]=[Si:2](C)C.[ClH:3]
bonds: broken C1–H4, Si2–Cl3; formed Cl3–H4
reaction energy: 77.8 kcal/mol
barrier: 74.6 kcal/mol

reactant: CP(C)[CH2:1][Si:2](C)(Cl)[CH3:3]
product: CP(C)/[CH:1]=[Si:2](\C)Cl.[CH4:3]
bonds: broken C1–H4, Si2–C3; formed C3–H4
reaction energy: 50.3 kcal/mol
barrier: 87.8 kcal/mol

reactant: CP(C)C[Si:1](Cl)([CH3:2])[CH3:3]
product: CP(C)C[Si:1](Cl)=[CH2:2].[CH4:3]
bonds: broken Si1–C3, C2–H4; formed C3–H4
reaction energy: 56.8 kcal/mol
barrier: 95.1 kcal/mol

reactant: CP(C)[CH2:1][Si:2](C)(C)[Cl:3]
product: CP(C)[CH:1]([SiH:2](C)C)[Cl:3]
bonds: broken C1–H4, Si2–Cl3; formed C1–Cl3, Si2–H4
reaction energy: 42.5 kcal/mol
barrier: 95.2 kcal/mol

reactant: CC(=[CH2:1])[S:2][C:3]1([CH3:4])COCO1
product: C1OC[C:3](=[CH2:4])O1.CC([CH3:1])=[S:2]
bonds: broken S2–C3, C4–H5; formed C1–H5
reaction energy: 19.2 kcal/mol
barrier: 47.8 kcal/mol

reactant: CC(=[CH2:1])[S:2][C:3]1(C)OCO[CH2:4]1
product: CC([CH3:1])=[S:2].C[C:3]1=[CH:4]OCO1
bonds: broken S2–C3, C4–H5; formed C1–H5
reaction energy: 19.0 kcal/mol
barrier: 51.1 kcal/mol

reactant: C=C(C)[S:1][C:2]1(C)OCO[CH2:3]1
product: C=C(C)[SH:1].C[C:2]1=[CH:3]OCO1
bonds: broken S1–C2, C3–H4; formed S1–H4
reaction energy: 23.4 kcal/mol
barrier: 55.3 kcal/mol

reactant: C=C(C)S[C:1]1([CH3:2])COC[O:3]1
product: C=C(C)S[C:1](COC[OH:3])=[CH2:2]
bonds: broken C1–O3, C2–H4; formed O3–H4
reaction energy: 12.6 kcal/mol
barrier: 70.8 kcal/mol

reactant: C=C(C)S[C:1]1(C)[CH2:2]OC[O:3]1
product: C=C(C)S/[C:1](C)=[CH:2]/OC[OH:3]
bonds: broken C1–O3, C2–H4; formed O3–H4
reaction energy: 8.4 kcal/mol
barrier: 73.5 kcal/mol

reactant: C=[C:1]([CH3:2])[S:3]C1(C)COCO1
product: C=[C:1]=[CH2:2].CC1([SH:3])COCO1
bonds: broken C1–S3, C2–H4; formed S3–H4
reaction energy: 37.3 kcal/mol
barrier: 89.2 kcal/mol